Loss of ethane: 10 computed examples (gas phase, no zero-point energy; products apart; closed-shell steps only; machine-learned potential)

barrier, reaction energy in kJ/mol
CCC(O)(CCl)/N=C/C=C=O | CC.O=C=C/C=N/C(=O)CCl | 361 ± 3 | +49 ± 3
CCC(N)(CC)OC | CC.CCC(=N)OC | 407 ± 2 | +30 ± 2
CCOC(Cl)CF | CC.O=C(Cl)CF | 393 ± 9 | +5 ± 2
CCC(S)N=C=NCCN | CC.NCCN=C=NC=S | 331 ± 3 | +80 ± 3
C=C1[C@@H](OC)CN[Si@H]1CC | C=C1[SiH]=NCC1OC.CC | 371 ± 3 | +235 ± 3
CCC=C=C(O)O | C#CC(=O)O.CC | 286 ± 1 | -4 ± 1
CCOC(Cl)C#N | CC.N#CC(=O)Cl | 398 ± 2 | +19 ± 2
C=C=CCC(O)CC | C=C=CCC=O.CC | 381 ± 1 | +66 ± 1
CC[SiH2]C(CC)(CO)NN | CC.CC[SiH2]/C(CO)=N\N | 404 ± 3 | +32 ± 3
C=C(C=O)C(C)(O)CC | C=C(C=O)C(C)=O.CC | 361 ± 2 | +53 ± 2